Computed reactions and barriers (gas phase, no zero-point energy; reactants and products apart; from a machine-learned potential)

C[C@@H:1]1C=C2[C:2](=S)[C@@H:3]2[C@H](O)C1 → C[C:1]1=CC(=[C:2]=S)[CH2:3]C(O)C1 (rearrangement): broken C1–H4, C2–C3; formed C3–H4; Ea = 34 ± 1 kcal/mol, reaction energy -40 ± 1 kcal/mol

C[C@H]1C[C@@H:3]([OH:4])[C@H:2]2C(=S)C2=[CH:1]1 → CC(C[CH:3]=[O:4])[CH2:1]C1=[CH:2]C1=S (rearrangement): broken C2–C3, O4–H5; formed C1–H5; Ea = 43 ± 1 kcal/mol, reaction energy -7 ± 1 kcal/mol

C[C@@H]1[CH:1]=C2C(=[S:2])[C@@H]2[C@H](O)[CH2:3]1 → C[C@@H]1[C@H:1]2C3=C([SH:2])[C@@H]3[C@H](O)[C@@H:3]12 (rearrangement): broken C3–H4; formed C1–C3, S2–H4; Ea = 60 ± 1 kcal/mol, reaction energy 15 ± 1 kcal/mol

C[C@H]1C[C@@H]([OH:3])[C@@H]2C(=[CH:1]1)C2=[S:2] → C[C@H]1C[C@@H]2[C@@H]3C(=C3[S:2][O:3]2)[CH2:1]1 (rearrangement): broken O3–H4; formed C1–H4, S2–O3; Ea = 65 ± 1 kcal/mol, reaction energy 17 ± 1 kcal/mol

C[C@@H]1C=C2C(=S)[C@@H]2[C@H:1]([OH:2])[CH2:3]1 → C[C@@H]1C=C2C(=S)[C@@H]2[CH:1]=[CH:3]1.[OH2:2] (loss of water): broken C1–O2, C3–H4; formed O2–H4; Ea = 68 ± 1 kcal/mol, reaction energy 10 ± 1 kcal/mol

PS[CH:1]1C=C=C=[CH:2]1 → PS[C:1]1=CC#C[CH2:2]1 ([1,5] hydrogen shift): broken C1–H3; formed C2–H3; Ea = 21 ± 1 kcal/mol, reaction energy -16 ± 1 kcal/mol

C1=[C:4]=[C:5]=C[CH:3]1[S:2][PH2:1] → C1=[CH:3]C=[CH:4][C:5]1=[PH:1]=[S:2] (rearrangement): broken P1–H6, S2–C3; formed P1–C5, C4–H6; Ea = 23 ± 2 kcal/mol, reaction energy -104 ± 1 kcal/mol

P[S:1][CH:2]1C=C=C=[CH:3]1 → P[S:1][CH:3]1C#CC=[CH:2]1 ([1,5] shift of a group): broken S1–C2; formed S1–C3; Ea = 25 ± 1 kcal/mol, reaction energy -10 ± 1 kcal/mol

CC1NC[CH:2]=[N:1]1.CNS[SiH2][OH:3] → CNS[SiH2][O:3][C@@H:2]1CN[C@@H](C)[NH:1]1 (addition): broken O3–H4; formed N1–H4, C2–O3; Ea = 29 ± 1 kcal/mol, reaction energy -9 ± 1 kcal/mol